Computed activation energies (gas phase, electronic energies; closed-shell steps only; machine-learned potential)

**C=C=CC(C)(F)F**
  C=C=CC(=C)F.F   activation energy 268 ± 2 kJ/mol
  C#C/C=C(\C)F.F   activation energy 290 ± 2 kJ/mol
  C#CC.C=C(F)F   activation energy 294 ± 2 kJ/mol
  C=C=C=C(C)F.F   activation energy 309 ± 2 kJ/mol

* * *

**C[C@@]12CS[C@@H]1N2**
  C[C-]1CSC=[NH+]1   activation energy 197 ± 9 kJ/mol
  CC1(CS)C=N1   activation energy 205 ± 2 kJ/mol
  CC1(C=N)CS1   activation energy 234 ± 2 kJ/mol
  CC1CS[C]N1   activation energy 254 ± 2 kJ/mol
  CC1SCC1=N   activation energy 272 ± 9 kJ/mol
  CC1=CSC1N   activation energy 308 ± 2 kJ/mol

* * *

**CCCOCCC1SC1(C)C**
  CCCOCCC(S)=C(C)C   activation energy 224 ± 9 kJ/mol
  CCCOCC/C=[S+]\[C-](C)C   activation energy 242 ± 3 kJ/mol
  C=C(C)C(S)CCOCCC   activation energy 246 ± 3 kJ/mol
  CCCOC/C=C/C(C)(C)S   activation energy 262 ± 3 kJ/mol
  C=CC1SC1(C)C.CCCO   activation energy 296 ± 3 kJ/mol